Calculated relative energies of isomers, kJ/mol (gas phase, no zero-point energy; best shapes found; from a machine-learned potential)

isomer,energy
CC1=NNCOC(C)C1,0
C=N/N=C(/C)CC(C)O,22 ± 3
C=CC/C(C)=N\NCO,48 ± 3
C=C1CC(C)OCNN1,57 ± 3
COC(C)/C=C(\C)N=N,96 ± 3
C=COCNNC(=C)C,134 ± 3

isomer,energy
COC(=O)/C(Br)=C(\N)C=O,0
COC(=O)C(Br)C(=N)C=O,34 ± 3
COC(=O)/C(Br)=C1\NC1O,164 ± 3
CO/C(O)=C(\Br)C1=NC1O,204 ± 3

isomer,energy
N=C(F)C(Br)C=O,0
O/C=N/C(F)=C/Br,20 ± 2
O/C=N\C(F)=C/Br,35 ± 2
O[C@@H]1N=C(F)[C@H]1Br,65 ± 2
O[C@@H](Br)[C@H]1N=C1F,160 ± 2

isomer,energy
C/C=C(/O)CCl,0
C=CC(O)CCl,15 ± 2
C=CC(Cl)CO,18 ± 2
OC/C=C\CCl,32 ± 2
C[C@@H]1O[C@H]1CCl,50 ± 2
C[C@@H]1O[C@@H]1CCl,54 ± 2

isomer,energy
C[C@@H]1NC(=O)O[C@H]1C,0
C=CC(C)NC(=O)O,43 ± 2
CC(=O)C(C)NC=O,46 ± 2
C=CC(C)OC(N)=O,59 ± 2
C[C@@H]1N=C(O)O[C@H]1C,65 ± 2
C[C@H](O)[C@H](C)N=C=O,66 ± 2
C=CC(C)OC(=N)O,144 ± 2

isomer,energy
O=C(CCB(O)O)C(F)F,0
OB(O)/C=C/C(O)C(F)F,51 ± 3
OB(O)C[C@@H]1O[C@H]1C(F)F,92 ± 3
OB(O)[C@@H](F)[C@H]1[C@H](O)[C@@H]1F,149 ± 3
OB1O[C@@H]1C[C@H](O)C(F)F,180 ± 3
O[B-](O)=CCC(=[OH+])C(F)F,296 ± 9

isomer,energy
CP1CCCC1O,0
CP(C)C/C=C/O,53 ± 2
CP(C)/C=C/CO,69 ± 2
C=CC(O)P(C)C,75 ± 2
CP(C)[C@@H]1C[C@H]1O,92 ± 2
C[C@@H]1O[C@H]1P(C)C,102 ± 2

isomer,energy
C=C(S)C/C=N/C,0
C[N+]1=CCCC1[S-],19 ± 2
CNC1CCC1=S,35 ± 2
CNC1CC=C1S,55 ± 2

isomer,energy
CC1=C(N)C=C(ON)C1,0
CC1C=C(ON)C=C1N,2 ± 3
CC1=CC(ON)C=C1N,16 ± 3
CC1=C(N)C=C([NH2+][O-])C1,89 ± 3
C[C@@]12C[C@]1(ON)CC2=N,122 ± 3

isomer,energy
C=CC=C=C(C)N=C=S,0
CC#C/C=C\CN=C=S,2 ± 3
CC#C/C=C/CN=C=S,4 ± 3
C=CC(C#CC)SC#N,36 ± 3